Calculated reactions, lowest barriers found (gas phase, electronic energies; from a machine-learned potential, ±0.03 eV)

# CCC1=NCOC=C1C

| product | barrier (eV) | reaction energy (eV) |
|---|---|---|
| C=N/C(CC)=C(/C)C=O | 0.92 | 0.44 |
| CCC1=C(C)COC=N1 | 2.14 | -0.06 |
| CC[C@]12N=CO[C@H]1[C@@H]2C | 2.23 | 0.37 |